Calculated reactions, lowest barriers found (electronic energies, gas phase; reactants and products apart; from a machine-learned potential)

# FP1[C@@H](Br)[C@]1([SiH3])Cl

| product | barrier (kcal/mol) | reaction energy (kcal/mol) | kind |
|---|---|---|---|
| FP(Br)/C=C(\[SiH3])Cl | 38.1 ± 2.1 | -22.5 ± 0.5 |  |
| F/P=C/C([SiH3])(Cl)Br | 39.5 ± 2.1 | +1.9 ± 0.5 |  |
| FP(Cl)/C([SiH3])=C/Br | 39.8 ± 0.5 | -26.4 ± 0.5 |  |
| FPC(Br)C(=[SiH2])Cl | 44.1 ± 0.6 | +21.3 ± 0.5 |  |
| FP1=CC=1Cl.[SiH3]Br | 48.4 ± 0.5 | -0.5 ± 0.5 |  |
| FP1[C@H](Cl)[C@@]1([SiH3])Br | 52.3 ± 0.5 | -0.8 ± 0.5 |  |
| F[C@]1([SiH3])[C@H](Br)P1Cl | 62.6 ± 0.5 | +11.2 ± 0.5 |  |
| Cl.FP1=C([SiH3])C=1Br | 65.7 ± 0.5 | +13.4 ± 0.5 | loss of hydrogen chloride |


# C=CCP(C)N.N=CC(=S)Cl

| product | barrier (kcal/mol) | reaction energy (kcal/mol) | kind |
|---|---|---|---|
| CP(N)/C=C\CSC(Cl)C=N | 19.0 ± 0.8 | -16.8 ± 0.8 | addition |
| CP(N)/C=C/CSC(Cl)C=N | 20.8 ± 0.8 | -16.6 ± 0.8 | addition |